Isomers, calculated energies in kJ/mol (gas phase, no zero-point energy; best shapes found; machine-learned potential)

NCC1=CC[SiH2]C1  0
C=C1CC[SiH2]CN1  18 ± 2
C1CC2(CN2)C[SiH2]1  52 ± 2
C[SiH2]CCC1=NC1  126 ± 2
C/[NH+]=C1\CC[SiH-]C1  140 ± 2

---

CNN1BOC=C1S  0
CNN1BSC1C=O  94 ± 2
BN(NC)C(=S)C=O  169 ± 2

---

CC1=[S+][B-](C)(C)S1  0
CBCSC(C)=S  138 ± 2
CBCC(=S)SC  154 ± 2

---

CO/[Si](C)=N\C=N  0
CO/[Si](C)=N/C=N  5 ± 2
CO[Si@@]1(C)[C@@H]2NN21  209 ± 2
C=[Si](OC)C1NN1  313 ± 2

---

O=C/C=C\C[SiH3]  0
C/C([SiH3])=C\C=O  5 ± 2
C=CC([SiH3])C=O  12 ± 2
[SiH3]C1C=COC1  17 ± 2
O=C[C@@H]1C[C@@H]1[SiH3]  25 ± 2
C1OC[C@H]2[SiH2][C@@H]12  60 ± 2
[SiH3][O+]1C=C[CH-]C1  248 ± 2

---

CC1CC=COC1  0
CCC1C=CCO1  26 ± 1
C=CCC(C)C=O  26 ± 1
C=CCO/C=C\C  102 ± 1

---

C=C=C(C(=C)Cl)C(C)=O  0
C#C/C(C(C)=O)=C(\C)Cl  6 ± 3
C#C[C@@]1(C(C)=O)C[C@H]1Cl  39 ± 3
C[C@@]1(Cl)C2=C=CO[C@]21C  292 ± 3

---

CB1SN2CC(Br)N1C2  0
CB1CN(C/N=C/Br)S1  135 ± 3
C=NC(Br)[B-]1(C)CN=[S+]1  259 ± 3
C=[B-]1CN(C/N=C/Br)[SH+]1  350 ± 3

---

CC1CC(=N)CO1  0
C=C(N)CCC=O  3 ± 2
NC1=COCCC1  11 ± 2
CC1C=C(N)CO1  12 ± 2
CC1(N)C=COC1  20 ± 2
C=C1COC(C)N1  26 ± 2
C=COCC(C)=N  73 ± 2
C=COCC(=C)N  79 ± 2

---

C/C=C\C=O  0
C1=COCC1  11 ± 1
O=CC1CC1  25 ± 1
[C]1CCCO1  171 ± 1